Calculated relative energies of isomers, kJ/mol (gas phase, electronic energies; best shapes found; machine-learned potential)

isomer,energy
CC1=C(O)C(C)N=C1,0
CC1=CC(C)(O)N=C1,10 ± 2
CC1=C(O)C(C)C=N1,18 ± 2
CC1=CN=C(C)C1O,27 ± 2
CC1=CC(C)(O)C=N1,30 ± 2
C[C@H]1C=N[C@]2(C)O[C@H]12,70 ± 2

---

isomer,energy
CC1=CC=CC1(S)N(C)N=S,0
CN(N=S)C(=S)C1(C)C=CC1,68 ± 3
CC1=C[C@@H]2[C@H]1C(S)=[N+](C)N2[S-],118 ± 3
CN(N=S)[C@]1(S)[C@@H]2C=C[C@@]21C,174 ± 3
C/[N+](=N\S)[C@]1([S-])[C@@H]2C=C[C@@]21C,278 ± 3
C[NH+](N=S)C1([S-])C2C=CC21C,367 ± 9

---

isomer,energy
C=N[C@@H](OC)[C@H](C)CC,0
C=N[C@H](C)[C@@H](C)COC,8 ± 3
CO[C@H]1[C@H](C)[C@@H](C)N1C,17 ± 3
C=C[C@@H](C)[C@@H](NC)OC,22 ± 3

---

isomer,energy
C=C1N=CN=C1CNCC,0
C=C/C(CNCC)=N\C#N,39 ± 3
C=C=C(CNCC)NC#N,117 ± 3
CCNCC#CCC1N=N1,277 ± 3
C=C=C(CNCC)N1C=N1,374 ± 3